Calculated reaction path (gas phase, no zero-point energy; from a machine-learned potential, ±0.6 kcal/mol)

COCC(O)(Cl)COC → COCC(=O)COC.Cl (loss of hydrogen chloride)

20
reactant, positions in Å
C 2.5 -2.1 -0.0
O 1.1 -2.1 -0.2
C 0.6 -0.9 -0.9
C -0.3 -0.2 0.1
O -1.2 -1.0 0.7
Cl 0.8 0.6 1.3
C -1.1 0.9 -0.7
O -2.1 1.5 0.1
C -1.8 2.5 0.9
H 2.8 -1.3 0.6
H 3.0 -2.1 -1.0
H 2.7 -3.0 0.5
H -0.0 -1.2 -1.7
H 1.4 -0.3 -1.2
H -0.7 -1.8 0.9
H -1.5 0.5 -1.5
H -0.4 1.7 -1.0
H -1.4 2.2 1.9
H -1.0 3.2 0.5
H -2.7 3.1 1.1

20
transition state, 30.6 kcal/mol above the reactant
C 2.3 -2.2 0.0
O 0.9 -2.0 -0.2
C 0.7 -0.8 -0.8
C -0.5 -0.2 -0.2
O -1.0 -0.6 0.9
Cl 1.4 0.4 1.9
C -1.3 0.9 -0.9
O -2.3 1.4 -0.2
C -1.8 2.4 0.8
H 2.8 -1.4 0.6
H 2.8 -2.3 -1.0
H 2.4 -3.2 0.6
H 0.4 -1.0 -1.9
H 1.5 -0.1 -0.8
H -0.2 -1.1 1.3
H -1.7 0.4 -1.8
H -0.6 1.6 -1.3
H -1.1 1.9 1.5
H -1.4 3.2 0.3
H -2.7 2.7 1.4

20
product, +3.7 kcal/mol relative to the reactant
C 2.4 -2.2 -0.3
O 1.1 -1.8 -0.0
C 0.7 -0.7 -0.6
C -0.6 -0.1 -0.0
O -0.9 -0.4 1.1
Cl 1.7 -0.5 2.9
C -1.4 0.7 -1.0
O -2.5 1.4 -0.4
C -2.1 2.4 0.5
H 3.1 -1.4 0.1
H 2.6 -2.4 -1.3
H 2.6 -3.1 0.3
H 0.6 -0.8 -1.7
H 1.5 0.1 -0.5
H 0.6 -0.8 2.2
H -1.8 0.1 -1.7
H -0.8 1.4 -1.5
H -1.5 2.1 1.3
H -1.5 3.2 -0.1
H -3.0 2.9 0.9

Changing bonds at start, saddle and product (Å; atoms numbered as listed): C4–Cl6 1.85, 2.89, 3.77; O5–H15 0.97, 1.00, 1.96; Cl6–H15 2.86, 2.28, 1.29


C=C(Cl)[C@@H](CN)[C@@H](C)N → C/C(Cl)=C/CN.CC=N

22
reactant, positions in Å
C 2.2 1.5 0.1
C 0.9 1.3 -0.1
Cl 0.1 2.5 -1.1
C 0.1 0.2 0.5
C -1.2 0.7 1.0
N -1.8 -0.4 1.8
C -0.0 -1.0 -0.5
C -0.6 -0.7 -1.8
N 1.3 -1.7 -0.7
H 2.8 2.3 -0.3
H 2.8 0.8 0.8
H 0.7 -0.2 1.4
H -1.9 0.9 0.2
H -1.1 1.6 1.6
H -1.3 -0.5 2.7
H -2.8 -0.2 2.1
H -0.6 -1.7 0.1
H 0.0 -0.1 -2.4
H -1.6 -0.2 -1.7
H -0.8 -1.6 -2.3
H 1.7 -2.0 0.2
H 1.9 -1.0 -1.1

22
transition state, 46.1 kcal/mol above the reactant
C 2.3 1.0 -0.1
C 0.9 1.3 0.1
Cl 0.2 2.5 -1.0
C 0.1 0.5 0.8
C -1.4 0.8 1.1
N -2.0 -0.3 1.6
C 0.2 -1.2 -0.6
C -0.7 -0.8 -1.7
N 1.5 -1.4 -0.8
H 2.9 1.6 -0.8
H 2.8 0.6 0.7
H 0.6 -0.1 1.6
H -1.9 1.1 0.1
H -1.4 1.7 1.7
H -1.7 -0.5 2.6
H -3.0 -0.2 1.7
H -0.3 -1.8 0.3
H -0.2 -0.1 -2.3
H -1.6 -0.4 -1.4
H -0.9 -1.7 -2.3
H 1.9 -1.9 -0.0
H 2.1 -0.3 -0.8

22
product, +11.6 kcal/mol relative to the reactant
C 2.3 1.2 -0.2
C 0.8 1.5 -0.0
Cl 0.1 2.4 -1.3
C 0.1 1.0 1.0
C -1.4 1.2 1.2
N -2.0 -0.1 1.6
C 0.2 -2.1 -0.7
C -0.6 -1.3 -1.7
N 1.5 -2.1 -0.8
H 2.8 2.2 -0.3
H 2.7 0.7 0.6
H 0.6 0.4 1.7
H -1.8 1.5 0.2
H -1.5 2.0 1.8
H -1.6 -0.3 2.5
H -3.0 0.1 1.7
H -0.4 -2.6 0.1
H -0.0 -0.7 -2.4
H -1.3 -0.6 -1.2
H -1.3 -2.0 -2.2
H 1.8 -2.7 -0.1
H 2.5 0.6 -1.1

Changing bonds at start, saddle and product (Å; atoms numbered as listed): C4–C7 1.55, 2.21, 3.50; N9–H22 1.01, 1.27, 2.92; C1–H22 2.85, 1.41, 1.09